Calculated reactions (gas phase, no zero-point energy; relative to separate molecules; from a machine-learned potential, ±4 kJ/mol)

C=CC1(C)CP1.O=C(O)C1=NS1

| product | barrier (kJ/mol) |
|---|---|
| C[C@@]1([C@H]2CN2C(=S)C(=O)O)CP1 | 43 |
| C[C@@H](OC(=O)C1=NS1)[C@@]1(C)CP1 | 94 |
| CC1=CCC(O)(C2=NS2)OPC1 | 142 |